Computed reactions, easiest found (electronic energies, gas phase; reactants and products apart)

From NCN1OCOOP1

| product | barrier (eV) | reaction energy (eV) | kind |
|---|---|---|---|
| NCN(OCO)P=O | 0.56 ± 0.09 | -3.26 ± 0.02 |  |
| NCN1OCO[PH]1=O | 1.22 ± 0.09 | -4.08 ± 0.03 | [1,2] shift of a group |
| NC[NH+]1OCOP1[O-] | 2.68 ± 0.02 | -3.75 ± 0.02 |  |

* * *

From C=C(C)C(C)=C=NC

| product | barrier (eV) | reaction energy (eV) | kind |
|---|---|---|---|
| C/N=C1\CC(C)=C1C | 1.32 ± 0.02 | -0.20 ± 0.02 | ring closure (ring of 4) |
| C=N[C]C(C)=C(C)C | 2.50 ± 0.03 | 1.02 ± 0.02 | [1,6] hydrogen shift |
| C/N=C1\CC1=C(C)C | 3.03 ± 0.02 | 0.92 ± 0.02 |  |

* * *

From C/N=C(/OC)C1(Cl)C=CC1

| product | barrier (eV) | reaction energy (eV) | kind |
|---|---|---|---|
| C=C/C=C(Cl)\C(=N/C)OC | 1.41 ± 0.03 | -0.46 ± 0.03 | ring opening |
| C=N/C(OC)=C1\C=CC1.Cl | 2.37 ± 0.03 | 1.20 ± 0.03 | loss of hydrogen chloride |
| C/N=C(/OC)C1=CC=C1.Cl | 2.69 ± 0.03 | 2.09 ± 0.03 | loss of hydrogen chloride |
| C=CC/C(Cl)=C(/N=C)OC | 3.12 ± 0.03 | 0.22 ± 0.03 |  |

* * *

From C[C@H](N)[C@@H](O)Br.N#C[N+]1=C=CN=C1[O-]

| product | barrier (eV) | reaction energy (eV) | kind |
|---|---|---|---|
| C[C@](N)([C@@H](O)Br)[C@H]1C=NC(=O)N1C#N | 0.06 ± 0.04 | -3.10 ± 0.04 | addition |
| C[C@H](N)[C@H](Br)O[C@@H]1C=NC(=O)N1C#N | 0.41 ± 0.04 | -2.75 ± 0.04 | addition |
| C[C@H](N[C@@H]1C=NC(=O)N1C#N)[C@@H](O)Br | 0.52 ± 0.04 | -2.87 ± 0.04 | addition |
| C[C@H](N[C@]1(O)N=C[C]N1C#N)[C@@H](O)Br | 1.10 ± 0.04 | -0.54 ± 0.04 | addition |
| C[C@H](N)[C@H](Br)O[C@@]1(O)N=C[C]N1C#N | 1.76 ± 0.04 | -0.36 ± 0.04 | addition |